Computed reactions, easiest found (gas phase, no zero-point energy; reactants and products apart; closed-shell steps only; machine-learned potential)

reaction, barrier, reaction energy (kcal/mol)
Cc1nc(C#CF)c(C)[nH]1>>CC1=NC(C)N=C1C#CF  52 ± 1  16 ± 1
Cc1nc(C#CF)c(C)[nH]1>>C=C1N=C(C#CF)C(C)N1  94 ± 1  26 ± 1
C[C@H](O)[C@@]1(C)C[C@H]1O>>C/C(O)=C(/C)CCO  69 ± 2  -9 ± 1
C=CSC1=C(S)CCC1>>C[C@H]1S[C@]12CCCC2=S  28 ± 1  -6 ± 1
C=CSC1=C(S)CCC1>>C=C.S=C1CCCC1=S  46 ± 2  23 ± 1
C=CSC1=C(S)CCC1>>C=CSC1CCCC1=S  65 ± 1  0 ± 1
C[C@H](S)[C@H](C)S.OC1=CN1CBr>>C[C@H](S)[C@H](C)SC/C(O)=N/CBr  13 ± 2  -91 ± 1
C1PC2CN12>>C=NCC=P  26 ± 1  -12 ± 1
C1PC2CN12>>[CH2-][N+]1=CPC1  49 ± 1  13 ± 1
C1PC2CN12>>C=CN1CP1  51 ± 2  -13 ± 1
C1PC2CN12>>C1=PCNC1  91 ± 1  -32 ± 1
N/N=C/C=O.O=C1C2OP12>>NN1C=COP2OC2C1=O  20 ± 1  -68 ± 1